Lowest calculated barriers found (gas phase, no zero-point energy; products apart; closed-shell steps only; machine-learned potential, ±0.6 kcal/mol)

# C=C=C=C1CC1=N
  C=CC#CCC#N   ΔE = -51.9 kcal/mol; barrier 28.6 kcal/mol

# CC/C(O)=C/C#N
  CCC(=O)C=C=N   ΔE = 16.8 kcal/mol; barrier 43.6 kcal/mol
  CC.N#CC=C=O   ΔE = 25.1 kcal/mol; barrier 93.8 kcal/mol

# CC1C=C(S)C(=O)OC1
  C[C@@H]1CO[C@@]2(O)C(=S)[C@@H]12   ΔE = 49.2 kcal/mol; barrier 51.0 kcal/mol
  C[C@@H]1CO[C@]2(O)C(=S)[C@H]12   ΔE = 49.0 kcal/mol; barrier 51.0 kcal/mol
  CC1COC(=O)C(=S)C1   ΔE = 7.5 kcal/mol; barrier 62.9 kcal/mol
  C/C=C/C(S)=C=O.C=O   ΔE = 57.2 kcal/mol; barrier 67.5 kcal/mol
  C/C=C\C(S)=C=O.C=O   ΔE = 53.7 kcal/mol; barrier 69.1 kcal/mol
  C/C(=C/C(S)=C=O)CO   ΔE = 34.2 kcal/mol; barrier 71.9 kcal/mol
  C=C(C)/C=C(/S)C(=O)O   ΔE = 10.4 kcal/mol; barrier 83.9 kcal/mol
  CC1=CC(S)=C(O)OC1   ΔE = 16.1 kcal/mol; barrier 90.7 kcal/mol

# C=CC(C)(O)C1=C(CF)C1
  C[C@@]1(O)[C@@H]2C[C@@]3(CF)C[C@@]231   ΔE = 13.7 kcal/mol; barrier 57.4 kcal/mol
  C=C[C@@]1(C)O[C@@]12C[C@H]2CF   ΔE = -8.0 kcal/mol; barrier 70.6 kcal/mol
  C=C/C(C)=C1C=C\1CF.O   ΔE = 13.4 kcal/mol; barrier 78.8 kcal/mol
  C=CC(C)=O.FCC1=CC1   ΔE = 12.7 kcal/mol; barrier 79.5 kcal/mol
  C=C=C(C)C1=C(CF)C1.O   ΔE = 21.5 kcal/mol; barrier 80.7 kcal/mol

# COC1(C)C[SiH2]P(C)C1
  CC1=CP(C)[SiH2]C1.CO   ΔE = 15.5 kcal/mol; barrier 64.4 kcal/mol
  CC1=C[SiH2]P(C)C1.CO   ΔE = 14.2 kcal/mol; barrier 65.5 kcal/mol
  C=C1C[SiH2]P(C)C1.CO   ΔE = 17.3 kcal/mol; barrier 65.9 kcal/mol

# FC1([SiH3])CC=C=C(Cl)C1
  F[SiH2]C1CC=C=C(Cl)C1   ΔE = -53.6 kcal/mol; barrier 37.4 kcal/mol
  C=C(F)[SiH3].C=CC#CCl   ΔE = 23.5 kcal/mol; barrier 48.8 kcal/mol
  F.[SiH3]C1=CC(Cl)=C=CC1   ΔE = 8.2 kcal/mol; barrier 51.5 kcal/mol
  F[C@@]12C[C@H]3[C@@H]([SiH2]1)[C@@]3(Cl)C2   ΔE = -48.2 kcal/mol; barrier 60.4 kcal/mol
  Cl.FC1([SiH3])C=CC#CC1   ΔE = 33.6 kcal/mol; barrier 62.2 kcal/mol
  F.[SiH2]=C1CC=C=C(Cl)C1   ΔE = 27.9 kcal/mol; barrier 68.3 kcal/mol

# CCC(CC)C(=O)Br
  Br.CCC(=C=O)CC   ΔE = 31.2 kcal/mol; barrier 39.5 kcal/mol
  Br.CCC1CCC1=O   ΔE = 28.6 kcal/mol; barrier 63.8 kcal/mol
  C=C.CC/C=C(/O)Br   ΔE = 46.9 kcal/mol; barrier 65.9 kcal/mol
  C=C.CC/C=C(\O)Br   ΔE = 46.6 kcal/mol; barrier 66.1 kcal/mol
  CCC(Br)CC.[C-]#[O+]   ΔE = 8.9 kcal/mol; barrier 68.0 kcal/mol
  CCC(CC)=C(O)Br   ΔE = 19.0 kcal/mol; barrier 80.9 kcal/mol
  CCC(C=O)CCBr   ΔE = 11.5 kcal/mol; barrier 81.4 kcal/mol

# O=C[C@@H]1C(=S)OC[C@H]1Cl
  SC1=CC(Cl)CO1.[C-]#[O+]   ΔE = 10.8 kcal/mol; barrier 40.8 kcal/mol
  O=CC1=C(S)OCC1Cl   ΔE = 1.7 kcal/mol; barrier 54.0 kcal/mol
  Cl.O=CC1=CCOC1=S   ΔE = 11.1 kcal/mol; barrier 56.6 kcal/mol
  O/C=C1/C(=S)OCC1Cl   ΔE = 1.6 kcal/mol; barrier 63.4 kcal/mol
  Cl.O=CC1C=COC1=S   ΔE = 17.5 kcal/mol; barrier 66.0 kcal/mol
  O=CC(=C=S)C(Cl)CO   ΔE = 17.7 kcal/mol; barrier 77.0 kcal/mol
  O=C[C@H](C=S)[C@H](Cl)C=O   ΔE = 17.1 kcal/mol; barrier 84.1 kcal/mol